Lowest calculated barriers found (gas phase, electronic energies; products apart)

C=C(O)C1CNPNS1

| product | barrier (eV) | reaction energy (eV) |
|---|---|---|
| C=C(O)C1C[NH2+]P[N-]S1 | 2.38 ± 0.03 | +1.27 ± 0.03 |
| C=C(O)C(S)CNP=N | 2.73 ± 0.09 | -0.06 ± 0.03 |
| C=C(O)[C-]1C[NH2+]PNS1 | 2.91 ± 0.03 | +1.92 ± 0.03 |
| C[C@@]1(O)[C@H]2CNP1NS2 | 3.02 ± 0.09 | -0.69 ± 0.03 |
| O[C@@H]1CP2NC[C@H]1SN2 | 3.49 ± 0.03 | -0.73 ± 0.03 |
| C1CSNPN1.C=C=O | 4.05 ± 0.03 | +0.99 ± 0.03 |

C=C(CN)C(O)(CC)OC

| product | barrier (eV) | reaction energy (eV) |
|---|---|---|
| C=C(CN)C(=O)CC.CO | 1.98 ± 0.03 | +0.46 ± 0.03 |
| C=O.CC/C(O)=C(/C)CN | 2.26 ± 0.03 | +0.77 ± 0.03 |
| C=C.CO/C(O)=C(\C)CN | 2.80 ± 0.03 | +1.07 ± 0.03 |
| C=C(CN)/C(=C\C)OC.O | 2.97 ± 0.03 | +0.85 ± 0.03 |
| CC/C(OC)=C(/CN)CO | 3.11 ± 0.03 | +0.42 ± 0.03 |
| C=CCN.CCC(=O)OC | 3.43 ± 0.03 | +0.03 ± 0.03 |
| C=C(CN)C(=O)OC.CC | 3.76 ± 0.03 | -0.10 ± 0.03 |
| C=CC(O)(CC)OC.C=N | 4.85 ± 0.03 | +1.14 ± 0.03 |

CCOC(=O)OCC

| product | barrier (eV) | reaction energy (eV) |
|---|---|---|
| C=C.CCOC(=O)O | 2.23 ± 0.01 | +0.78 ± 0.01 |
| CCO[C@@]1(O)O[C@H]1C | 3.93 ± 0.01 | +1.53 ± 0.01 |

CC/N=C(\C)C(S)Br

| product | barrier (eV) | reaction energy (eV) |
|---|---|---|
| CC/N=C(\C)[CH-][SH+]Br | 1.60 ± 0.09 | +0.95 ± 0.02 |
| Br.CC/N=C(\C)C=S | 1.64 ± 0.02 | +0.67 ± 0.02 |
| CCN/C(C)=C(\S)Br | 2.34 ± 0.02 | +0.10 ± 0.02 |
| C.C=NC(=C)C(S)Br | 3.50 ± 0.02 | +1.04 ± 0.02 |